Isomers by computed energy, kcal/mol (gas phase, electronic energies; best shapes found; machine-learned potential, ±0.6 kcal/mol)

CCC(CF)C(C)=C(C)C < C=C(CCC)C(CC)CF < CC[C@H](CF)[C@]1(C)C[C@@H]1C
0.0, 1.4, 7.5

---

COC1(C)C=CNC1 < COC(C)=C=CCN < C#CC(C)(CN)OC < COC1=CC1(C)CN
0.0, 25.5, 28.1, 46.5

---

C/C=C/C(C)C(=N)CCl < CC[C@H]1C[C@@H]1C(=N)CCl < CCC1C/C1=C(\N)CCl
0.0, 5.2, 18.1

---

CC(C)(CO)CN=O < CC(C)(C)CON=O < CC(C)(C)OCN=O
0.0, 2.3, 6.4